Calculated barriers (electronic energies, gas phase; relative to separate molecules; closed-shell steps only)

reaction, barrier (kJ/mol)
C[C@]12C[C@H](C1)C2=C=C=O>>C=CCC(C)=C=C=C=O,129 ± 2
C[C@]12C[C@H](C1)C2=C=C=O>>C=C(C)CC=C=C=C=O,142 ± 2
CC#CC(N)Br.O=N/C(Cl)=[NH+]\[O-]>>CC1=C([C@@H](N)Br)ON[C@@]1(Cl)N=O,73 ± 9
CCC(C)(ONC)P(C)O>>C.CCC1(C)O[NH+](C)P1[O-],295 ± 3
CCC(C)(ONC)P(C)O>>C=PO.CCC(C)ONC,395 ± 3
CC(N)(N=O)O/N=C/[SiH3]>>C/C(N)=N\OC([SiH3])N=O,163 ± 3
CC(N)(N=O)O/N=C/[SiH3]>>CC(N)(O)N=O.N#C[SiH3],200 ± 3
CC(N)(N=O)O/N=C/[SiH3]>>CC(=N)O/N=C/[SiH3].N=O,213 ± 3
CC(N)(N=O)O/N=C/[SiH3]>>CC(=N)N=O.O=NC[SiH3],219 ± 3
C[C@@H]1CC[C@@H]2O[C@]12C>>C=C1[C@H](C)CC[C@@H]1O,246 ± 1
C[C@@H]1CC[C@@H]2O[C@]12C>>C[C@@H]1CC=C[C@]1(C)O,267 ± 1
C[C@@H]1CC[C@@H]2O[C@]12C>>C[C@@H]1CCC(=O)[C@@H]1C,273 ± 8
C#CC#C.CC=C=C=CC>>C#CC1=C[C@@H](C)C#C[C@@H]1C,115 ± 2